CC=O with 16 partners: lowest calculated barriers found (electronic energies, gas phase; reactants and products apart; closed-shell steps only; from a machine-learned potential)

| partner | products | barrier (kcal/mol) | reaction energy (kcal/mol) |
|---|---|---|---|
| methylamine | CNC(C)O | 25.9 ± 0.4 | -13.7 ± 0.3 |
| trimethylamine | CCO.[CH]N(C)C | 52.4 ± 0.5 | +41.4 ± 0.5 |
| phosphaethene | C=COPC | 24.5 ± 0.4 | -24.7 ± 0.3 |
| hydroxylamine | CC(O)NO | 29.1 ± 0.4 | -17.6 ± 0.3 |
| cyclopentadiene | C[C@H]1O[C@@H]2C=C[C@H]1C2 | 22.8 ± 0.3 | -9.2 ± 0.3 |
| ethanol | CCOC(C)O | 31.4 ± 0.2 | -14.6 ± 0.2 |
| trimethylphosphine | CC(O)CP(C)C | 75.3 ± 0.5 | -13.6 ± 0.5 |
| acetic acid | CC(=O)OC(C)O | 7.5 ± 0.3 | -13.9 ± 0.3 |
| aniline | C[C@H](O)[C@H]1C=CC=CC1=N | 28.6 ± 0.7 | +9.5 ± 0.7 |
| ozone | CC(=O)OOO | 15.0 ± 2.3 | -65.8 ± 1.0 |
| phosphine | CC(O)P | 44.2 ± 0.3 | -12.1 ± 0.3 |
| imidazole | C=COC1NC=CN1 | 32.4 ± 0.6 | +20.4 ± 0.6 |
| nitric acid | CC(O)O[N+](=O)[O-] | 7.0 ± 0.5 | -14.7 ± 0.5 |
| hydrogen bromide | CC(O)Br | 16.7 ± 0.3 | -12.8 ± 0.3 |
| phenol | C[C@H](O)[C@@H]1C=CC=CC1=O | 22.7 ± 0.4 | +2.3 ± 0.4 |
| hydroxyborane | CCOBO | 12.0 ± 0.3 | -53.7 ± 0.3 |